Computed barriers for different R in [R]C=CCC=O (electronic energies, gas phase; closed-shell steps only; lowest routes found; ±0.5 kcal/mol)

R = cyclobutyl: O=CC/C=C/C1CCC1 → C#CC1CCC1.C=CO

barrier, kcal/mol
CP(C)/C=C/CC=O → C#CP(C)C.C=CO: 65.7
CS/C=C/CC=O → C#CSC.C=CO: 68.8
O=CC/C=C/C1CCC1 → C#CC1CCC1.C=CO: 72.2
O=CC/C=C/CCl → C#CCCl.C=CO: 73.1
N#CC/C=C/CC=O → C#CCC#N.C=CO: 74.0
O=CC/C=C/CC(=O)O → C#CCC(=O)O.C=CO: 75.0
N/C=C/CC=O → C#CN.C=CO: 76.8
CN(C)/C=C/CC=O → C#CN(C)C.C=CO: 77.1